Loss of carbon monoxide, calculated (gas phase, no zero-point energy; closed-shell steps only; ±0.7 kcal/mol)

barrier in kcal/mol
O=C1BCCO1 | B1CCO1.[C-]#[O+] | 17.5
C#CC1=CSC1=O | C#CC=C=S.[C-]#[O+] | 57.4
C[C@H]1[C@H]2[C@H](S)OC(=O)P21 | C[C@H]1[C@H]2[C@H](S)OP21.[C-]#[O+] | 66.7
N=C1CCN=C1C=O | N=C1[C]NCC1.[C-]#[O+] | 66.9
O=C[C@]1(C(=O)F)ONS[C@H]1Br | O=C(F)[C@H]1ONS[C@H]1Br.[C-]#[O+] | 72.3
CC1=CCC(Cl)C1=C=O | CC1=CC(Cl)C=C1.[C-]#[O+] | 79.9
C[C@H]1NC[C@]1(C)C=O | C[C@H]1NC[C@H]1C.[C-]#[O+] | 85.6
O=C(F)C(Cl)(Cl)C1CO1 | FC(Cl)(Cl)C1CO1.[C-]#[O+] | 97.7
C[C@H]1[C@@H](Cl)[C@@]1(F)C(=O)F | C[C@H]1[C@@H](Cl)C1(F)F.[C-]#[O+] | 98.8